Calculated reactions, lowest barriers found (gas phase, no zero-point energy; products apart; closed-shell steps only; machine-learned potential)

**CN(C)/C=C(/CC#N)C1CC1**
1. CN(C)/C=C(\C1CC1)C1C=N1; energy change +42.5 ± 0.8 kcal/mol; barrier 75.7 ± 2.1 kcal/mol


**Cc1ccc(/C(=C/Cl)C2CC2)cc1**
1. C=C/C=C(\CCl)c1ccc(C)cc1; energy change -9.5 ± 0.9 kcal/mol; barrier 58.0 ± 2.2 kcal/mol
2. C/C=C/C(=C\Cl)c1ccc(C)cc1; energy change -10.9 ± 0.9 kcal/mol; barrier 59.9 ± 2.2 kcal/mol


**CP(C)/C(=C\CF)C1CC1**
1. C=CC/C(=C/CF)P(C)C; energy change -4.5 ± 0.7 kcal/mol; barrier 63.1 ± 2.1 kcal/mol
2. C/C=C/C(=C/CF)P(C)C; energy change -8.9 ± 0.7 kcal/mol; barrier 66.5 ± 0.7 kcal/mol
3. C=C(C)/C(=C/CF)P(C)C; energy change -8.1 ± 0.7 kcal/mol; barrier 73.3 ± 2.1 kcal/mol
4. C=C=C(C1CC1)P(C)C.F; energy change +19.0 ± 0.7 kcal/mol; barrier 73.7 ± 0.7 kcal/mol
5. C=PC.CCC=C=CCF; energy change +34.3 ± 0.7 kcal/mol; barrier 78.8 ± 2.1 kcal/mol
6. C.C/P=C(\C=C\F)C1CC1; energy change +19.6 ± 0.7 kcal/mol; barrier 79.7 ± 0.7 kcal/mol